Isomers by computed energy, kJ/mol (gas phase, no zero-point energy; best shapes found; ±3 kJ/mol)

| isomer | energy |
|---|---|
| c1csc(CPC2CCC2)c1 | 0 |
| C1=CC2(CPC23CCC3)SC1 | 73 |
| C1=CC2(CP2C2CCC2)SC1 | 77 |
| S=CC=C=CCPC1CCC1 | 199 |

| isomer | energy |
|---|---|
| CC1=C/C(=C\N)OC1 | 0 |
| C/C(=C/C=C=N)CO | 74 |
| C=C(C)C=C=C(N)O | 81 |
| C/C(C=C=CN)=C\O | 89 |
| C/C(=C/C#CN)CO | 114 |
| CC1C=C=C(N)OC1 | 127 |
| CC1(C=C=CN)CO1 | 153 |

| isomer | energy |
|---|---|
| CC(Br)C/C(F)=C(/Cl)Br | 0 |
| CC(CBr)/C(F)=C(/Cl)Br | 6 |
| C[C@H]1C[C@@]1(F)C(Cl)(Br)Br | 70 |

| isomer | energy |
|---|---|
| CCC(O)C(=S)NCON | 0 |
| CC/C(O)=C(\S)NCON | 48 |
| CC[C@H]1O[C@]1(S)NCON | 112 |